[1,6] hydrogen shift: 7 computed examples (gas phase, no zero-point energy; closed-shell steps only)

barrier, reaction energy in kcal/mol
- COC(=C=N)C#CO → COC(=C=[NH2+])C#C[O-]: 38 ± 1, -12 ± 1
- CC(=O)C1=NC(C)=C=NC1C → CC(=O)C1N=C(C)[C]N=C1C: 49 ± 1, 4 ± 1
- C=NC(OC#CC)=C(C)C → C=C=[C-]/[O+]=C(/N=C)C(C)C: 65 ± 1, 42 ± 2
- NNSC(=O)C1=CSCN1 → N=[NH+]S/C([O-])=C1\CSCN1: 50 ± 2, 39 ± 2
- C=C1N=C=C(C)O1 → C=C1[C]N=C(C)O1: 71 ± 2, -12 ± 2
- CC(=O)/N=C(/F)N(C)C → C=[N+](C)[C-](F)/N=C(/C)O: 63 ± 1, 45 ± 1
- C#CSC=C(C)C → C=[C-]/[S+]=C\C(=C)C: 39 ± 1, 30 ± 1